Isomers by computed energy, kcal/mol (electronic energies, gas phase; best shapes found; ±0.6 kcal/mol)

| isomer | energy |
|---|---|
| CC(Cl)C(C#N)=C(N)N | 0.0 |
| C[C@H](Cl)[C@@H](C#N)C(=N)N | 3.4 |
| CC(Cl)C(=C=N)C(=N)N | 24.9 |
| CC(Cl)[C-](C#N)C(=N)[NH3+] | 34.5 |

| isomer | energy |
|---|---|
| C=C1/C(=C/C)C(C)N1C | 0.0 |
| C#C/C(=C/C)C(C)NC | 14.1 |
| C#C[C@]1(CC)C[C@@H]1NC | 21.4 |
| C#C[C-]1C(C)[NH+](C)C1C | 67.2 |